[1,4] hydrogen shift, calculated barrier and reaction energy (gas phase, electronic energies; closed-shell steps only; machine-learned potential)

(barrier, reaction energy; kcal/mol)
CO/C(=C\C(C)C)NS>>CO/C(CC(C)C)=[NH+]/[S-]  26.6 ± 0.6  -6.9 ± 0.6
CC1(N=O)NN=C1Cl>>CC1([N-]O)N=[N+]=C1Cl  41.8 ± 2.1  37.1 ± 2.1
NC1=C(O)N(S)CC1>>NC1CC[N+]([S-])=C1O  42.6 ± 0.6  -16.7 ± 0.6
C=C(NCC)SC>>C[CH-]/[NH+]=C(\C)SC  52.7 ± 0.5  24.6 ± 0.5
C=C(NC)NN=C=CC>>C=C(/N=N/[C]CC)NC  57.4 ± 0.6  5.7 ± 0.6
C#CN(C)C(F)OC>>C=[C-]/[N+](C)=C(\F)OC  62.4 ± 0.6  36.0 ± 0.6